Calculated start, saddle point and product (gas phase, electronic energies; from a machine-learned potential, ±0.7 kcal/mol)

C=C(ON(C)OC)N1CC1 → C=NOC.CC(=O)N1CC1

Start (Å)
C -1.281 -1.899 -0.468
C -0.542 -0.787 -0.460
O -1.143 0.449 -0.342
N -1.125 1.085 0.978
C -1.653 0.150 1.962
O 0.212 1.271 1.364
C 0.709 2.432 0.717
N 0.850 -0.738 -0.604
C 1.460 -1.605 -1.598
C 1.361 -0.140 -1.833
H -0.831 -2.863 -0.645
H -2.343 -1.838 -0.295
H -1.689 0.689 2.904
H -2.656 -0.124 1.653
H -1.028 -0.737 2.066
H 0.120 3.304 0.994
H 1.734 2.539 1.062
H 0.694 2.302 -0.364
H 2.403 -2.042 -1.307
H 0.800 -2.239 -2.174
H 0.629 0.194 -2.556
H 2.230 0.488 -1.711

Saddle point (Å), 11.1 kcal/mol above the start
C -1.125 -1.949 -0.257
C -0.507 -0.755 -0.592
O -1.161 0.324 -0.732
N -1.296 1.228 1.151
C -1.753 0.128 1.930
O -0.006 1.423 1.484
C 0.521 2.490 0.693
N 0.910 -0.705 -0.652
C 1.584 -1.573 -1.607
C 1.497 -0.107 -1.839
H -0.562 -2.862 -0.138
H -2.202 -1.977 -0.226
H -1.356 0.188 2.943
H -2.837 0.126 1.915
H -1.388 -0.834 1.492
H -0.054 3.396 0.870
H 1.550 2.613 1.014
H 0.466 2.207 -0.355
H 2.506 -2.017 -1.263
H 0.955 -2.204 -2.221
H 0.811 0.239 -2.600
H 2.360 0.518 -1.662

Product (Å), -48.0 kcal/mol from the start
C -0.791 -1.675 -0.277
C -0.169 -0.570 -1.081
O -0.802 0.216 -1.749
N -1.990 1.349 1.949
C -2.437 0.441 2.722
O -0.658 1.114 1.629
C -0.186 2.192 0.825
N 1.220 -0.455 -0.913
C 2.101 -1.410 -1.574
C 2.016 0.006 -2.030
H -0.189 -2.581 -0.315
H -1.795 -1.867 -0.642
H -1.817 -0.380 3.069
H -3.469 0.529 3.022
H -0.838 -1.342 0.758
H -0.204 3.123 1.389
H 0.834 1.925 0.563
H -0.788 2.283 -0.077
H 2.947 -1.745 -0.992
H 1.637 -2.157 -2.204
H 1.480 0.210 -2.947
H 2.810 0.693 -1.780

Changing bonds at start, saddle and product (Å; atoms numbered as listed): O3-N4 1.46, 2.09, 4.05; C5-H15 1.09, 1.12, 3.10; C1-H15 2.80, 2.09, 1.09